Calculated reactions, lowest barriers found (gas phase, electronic energies; reactants and products apart; closed-shell steps only; from a machine-learned potential, ±3 kJ/mol)

From O=C=C1NC1=O.OC1(Br)N=N1

| product | barrier (kJ/mol) | reaction energy (kJ/mol) | kind |
|---|---|---|---|
| O=C(Br)C1=C(O)N1.O=C1N=N1 | 87 | 64 |  |

From C#CC(S)BN.COc1nccnn1

| product | barrier (kJ/mol) | reaction energy (kJ/mol) | kind |
|---|---|---|---|
| COc1ncccc1C(S)BN.N#N | 102 | -427 |  |
| COC1=N[C@@H]2C=NN1C([C@H](S)BN)=C2 | 119 | -74 | [4+2] cycloaddition |
| COC1=NN2C=CN1C=C2C(S)BN | 207 | 54 | [4+2] cycloaddition |
| COC1=NCC=NN1C#CC(S)BN | 244 | -8 | addition |

From C/N=N/COc1ccccc1

| product | barrier (kJ/mol) | reaction energy (kJ/mol) | kind |
|---|---|---|---|
| C=NN(C)C1C=CC=CC1=O | 191 | 69 | [3,3] sigmatropic shift |
| CN/N=C/Oc1ccccc1 | 267 | -5 | [1,3] hydrogen shift |
| C=NNCOc1ccccc1 | 279 | -8 | [1,3] hydrogen shift |
| C=NN=C.Oc1ccccc1 | 339 | 42 |  |
| CN1N=CO[C@@H]2C=CC=C[C@@H]21 | 419 | 50 |  |
| C/N=N/C=O.c1ccccc1 | 437 | 30 |  |

From C=CCC(N)(Cl)C#N

| product | barrier (kJ/mol) | reaction energy (kJ/mol) | kind |
|---|---|---|---|
| C=CCC(=N)C#N.Cl | 131 | 59 | loss of hydrogen chloride |
| C=CC.N#CC(=N)Cl | 228 | 100 | loss of propene |
| C=CCN=C=C(N)Cl | 232 | 151 | [3,3] sigmatropic shift |
| N#CC1(Cl)CCCN1 | 338 | -48 |  |

From CN1[SiH2]C1=O.S=C1NO1

| product | barrier (kJ/mol) | reaction energy (kJ/mol) | kind |
|---|---|---|---|
| CN1[SiH2]SC2(NO2)C1=O | 14 | -341 |  |
| CN(C=O)[SiH2]N1OC1=S | 118 | -260 |  |

From CC(=O)CC(N)(C#N)Cc1ccncc1

| product | barrier (kJ/mol) | reaction energy (kJ/mol) | kind |
|---|---|---|---|
| C=C1C=CN=CC1N=C=C(N)CC(C)=O | 301 | 262 | [3,3] sigmatropic shift |
| CC(=O)C[C@@]1(C#N)CC2=CC=NC[C@@H]2N1 | 386 | 98 |  |
| CC(=O)CC(=N)C#N.Cc1ccncc1 | 440 | 89 |  |

From N/N=C/COCl.N=C1C=NCO1

| product | barrier (kJ/mol) | reaction energy (kJ/mol) | kind |
|---|---|---|---|
| N=N[C@@H](COCl)[C@H]1NCOC1=N | 112 | -35 | addition |
| N=C1OC=N[C@@H]1[C@H](COCl)NN | 143 | -66 | addition |
| N=C1OCNC1N/N=C/COCl | 233 | -55 | addition |

From C=C(C)C(N)(C#N)CB(O)O

| product | barrier (kJ/mol) | reaction energy (kJ/mol) | kind |
|---|---|---|---|
| C=C=C.N=C=C(N)CB(O)O | 357 | 266 |  |
| C#CC.N=C=C(N)CB(O)O | 362 | 260 |  |
| C=CC.N#CC(=N)CB(O)O | 461 | 77 | loss of propene |